Calculated start, saddle point and product (gas phase, no zero-point energy; machine-learned potential, ±4 kJ/mol)

C[BH-](C)O[P+](O)(O)OC(=O)CC(F)(F)F → CB(C)OP(=O)(O)O.O=CCC(F)(F)F

Start (Å)
C -0.5 2.1 1.4
C -0.3 1.8 -0.0
O 0.4 2.3 -0.8
O -1.2 0.8 -0.4
P -0.8 -0.1 -1.7
O 0.4 -0.8 -1.4
O -2.1 -0.9 -1.9
O -0.8 0.9 -2.9
C 0.3 3.3 1.9
F 1.6 3.1 1.8
F -0.1 4.4 1.2
F 0.0 3.5 3.2
H -1.6 2.3 1.6
H -0.2 1.2 2.0
H -2.1 -1.8 -1.5
H -0.2 1.6 -2.8
C -0.6 -2.6 0.3
B 0.7 -1.7 0.0
C 2.0 -2.4 -0.2
H -0.4 -3.2 1.1
H -1.5 -2.0 0.5
H -0.8 -3.2 -0.6
H 0.8 -0.7 0.8
H 2.9 -1.8 -0.5
H 2.4 -3.0 0.7
H 1.9 -3.2 -1.0

Saddle point (Å), 38 kJ/mol above the start
C -0.6 1.6 1.4
C -0.4 1.3 -0.0
O 0.3 1.9 -0.8
O -1.5 0.6 -0.5
P -1.2 -0.1 -1.9
O -0.1 -1.1 -1.6
O -2.5 -0.8 -2.4
O -0.9 0.9 -3.0
C 0.5 2.3 2.1
F 1.6 1.6 2.0
F 0.7 3.5 1.6
F 0.2 2.4 3.4
H -1.5 2.2 1.5
H -0.9 0.7 2.0
H -2.6 -1.7 -2.1
H -0.3 1.6 -2.6
C -0.2 -2.3 0.7
B 0.6 -1.2 -0.2
C 2.2 -1.4 -0.4
H 0.2 -2.3 1.7
H -1.3 -2.0 0.8
H -0.2 -3.3 0.2
H 0.4 -0.0 0.3
H 2.6 -0.6 -1.0
H 2.7 -1.5 0.5
H 2.4 -2.4 -0.9

Product (Å), -138 kJ/mol from the start
C -0.7 2.9 1.7
C 0.0 2.6 0.4
O -0.3 3.1 -0.6
O -1.0 0.1 0.1
P -0.8 -0.3 -1.3
O 0.4 -1.2 -1.7
O -2.0 -1.1 -2.0
O -0.6 0.9 -2.3
C 0.2 2.9 2.9
F 0.8 1.8 3.1
F 1.1 3.9 2.8
F -0.5 3.2 4.0
H -1.3 3.8 1.6
H -1.4 2.0 1.8
H -2.9 -0.7 -1.7
H -0.4 1.8 -1.9
C -0.1 -3.0 0.1
B 0.7 -2.4 -1.1
C 2.0 -3.1 -1.6
H 0.2 -2.6 1.0
H -1.2 -2.8 -0.0
H 0.0 -4.1 0.2
H 0.9 2.0 0.5
H 2.7 -2.4 -2.1
H 2.6 -3.6 -0.8
H 1.7 -3.9 -2.3

Changing bonds at start, saddle and product (Å; atoms numbered as listed): C2-O4 1.37, 1.47, 2.69; B18-H23 1.22, 1.30, 4.65; C2-H23 2.85, 1.55, 1.10